Computed activation energies (gas phase, electronic energies; closed-shell steps only; from a machine-learned potential)

# C[C@@H]1N[C@@H](C)C1(C)N

| product | barrier (kcal/mol) | kind |
|---|---|---|
| C[CH-][NH2+]C(C)C(C)=N | 62 ± 1 |  |
| C=CNC(C)[C-](C)[NH3+] | 75 ± 1 |  |
| C/C=N\C(C)[C-](C)[NH3+] | 83 ± 1 |  |
| CCNC(C)C(C)=N | 90 ± 1 |  |
| C.C[C@@H]1N[C@@H](C)C1=N | 90 ± 2 | loss of methane |

# CBC(C)(C)C(C)(F)F

| product | barrier (kcal/mol) | kind |
|---|---|---|
| CBF.CC(C)=C(C)F | 17 ± 1 |  |
| C.CC(F)(F)C1(C)BC1 | 52 ± 1 | loss of methane |
| C=C(F)C(C)(C)BC.F | 60 ± 1 | loss of hydrogen fluoride |
| B=C.CC(C)C(C)(F)F | 64 ± 1 |  |
| CBCC(F)(F)C(C)C | 81 ± 1 |  |

# C=C[C@@](C)(CC)[C@](N)(Cl)NO

| product | barrier (kcal/mol) | kind |
|---|---|---|
| C=CC(C)(CC)/C(N)=[NH+]\O.[Cl-] | 23 ± 1 | dissociation |
| C/C=C(\C)CC.N=C(Cl)NO | 62 ± 1 |  |